Isomers, calculated energies in kJ/mol (gas phase, no zero-point energy; best shapes found; ±2 kJ/mol)

isomer,energy
CC1(N)CCCNC1,0
NCC1CCCNC1,19
CCCNCC(C)=N,56
C=CCC(C)(N)CN,62
C=NCC(C)(N)CC,66
C=NCCC[C-](C)[NH3+],323

---

isomer,energy
OOC/N=C\Br,0
O=[N+](C[O-])CBr,78
BrN1COOC1,78
BrCN1COO1,194

---

isomer,energy
C/C(Cl)=C(/[O-])F,0
C/C(F)=C(/[O-])Cl,27
C/C([O-])=C(/F)Cl,94

---

isomer,energy
CC#CN1COCC1C,0
C=CN(C#CC)COC,70
COC[N+]1=CCC(C)=[C-]1,113
C=C=[C-]/[N+](=C\C)COC,206

---

isomer,energy
CC1CCSC(=O)N1,0
CC1CCSC(O)=N1,47
CC(CCS)N=C=O,62
C/C=N/C(=O)SCC,81
CC(CC=S)NC=O,93
CC(=N)CCSC=O,100
C/C=C/CSC(=N)O,120
C=CCCSC(=N)O,130

---

isomer,energy
O=C1CCSN(P)CO1,0
O=C(O)CCSN1CP1,38
O=C1CC/S(=N\CP)O1,120
OC12CCSN(CP1)O2,161
O=C1CCSN(CP)O1,162